Lowest calculated barriers found (gas phase, no zero-point energy; reactants and products apart; closed-shell steps only; machine-learned potential, ±3 kJ/mol)

Reactant: CCSC(C)Cl.OC=C=NCO
Product: CC/C(=N\CO)[C@@H](O)S[C@@H](C)Cl
Reaction energy: -180 kJ/mol
Barrier: 288 kJ/mol

Reactant: CCSC(C)Cl.OC=C=NCO
Product: CCSC(Cl)C/C(=C\[OH2+])[N-]CO
Reaction energy: +119 kJ/mol
Barrier: 338 kJ/mol

Reactant: CCC(N)(N)N1CCCCC1
Product: C1CCNCC1.CC=C(N)N
Reaction energy: +61 kJ/mol
Barrier: 262 kJ/mol

Reactant: C=CC(=O)CBr.FC(=S)C1CC1
Product: FC1(C2CC2)CC=C(CBr)OS1
Reaction energy: -29 kJ/mol
Barrier: 116 kJ/mol

Reactant: C=CC(=O)CBr.FC(=S)C1CC1
Product: C=C/C(=C\Br)OSC(F)C1CC1
Reaction energy: +67 kJ/mol
Barrier: 198 kJ/mol

Reactant: CON1[C@@H]2[C@@H](C)[C@@H]2[C@@H]1Cl
Product: CO/N=C/C(C)/C=C\Cl
Reaction energy: -103 kJ/mol
Barrier: 158 kJ/mol

Reactant: CON1[C@@H]2[C@@H](C)[C@@H]2[C@@H]1Cl
Product: CO/N=C\C(C)/C=C/Cl
Reaction energy: -99 kJ/mol
Barrier: 200 kJ/mol

Reactant: FCC1C[SiH2]1.NC=C=CP
Product: FCC1C[SiH2][NH2+]C=C1[CH-]P
Reaction energy: -105 kJ/mol
Barrier: 118 kJ/mol

Reactant: FCC1C[SiH2]1.NC=C=CP
Product: N/C=C1\[SiH2]C[C@@H](CF)[C@@H]1P
Reaction energy: -299 kJ/mol
Barrier: 187 kJ/mol

Reactant: FCC1C[SiH2]1.NC=C=CP
Product: N/C=C(/CP)C1(CF)C[SiH2]1
Reaction energy: -168 kJ/mol
Barrier: 312 kJ/mol

Reactant: C=C1NCC(OCCC)C1=O
Product: CCCOC1CN=C(C)C1=O
Reaction energy: -29 kJ/mol
Barrier: 286 kJ/mol

Reactant: C=C1NCC(OCCC)C1=O
Product: C=C1NC=CC1=O.CCCO
Reaction energy: +23 kJ/mol
Barrier: 301 kJ/mol